Calculated start, saddle point and product (gas phase, no zero-point energy; machine-learned potential, ±0.06 eV)

C=C=C=C(N=C)N(C=C)CC → C=C=C=C1[N-]CCC=[N+]1CC (ring closure (ring of 6))

23
reactant, positions in Å
C 3.309 0.144 -2.135
C 2.378 0.172 -1.195
C 1.500 0.206 -0.290
C 0.525 0.145 0.620
N 0.887 0.103 1.975
C -0.002 -0.240 2.825
N -0.833 0.071 0.235
C -1.650 1.171 0.536
C -1.287 2.290 1.169
C -1.118 -0.594 -1.037
C -0.730 -2.059 -1.016
H 4.357 0.113 -1.876
H 3.038 0.152 -3.181
H 0.285 -0.278 3.868
H -1.023 -0.502 2.549
H -2.675 1.025 0.223
H -2.034 3.037 1.384
H -0.271 2.473 1.488
H -2.191 -0.498 -1.200
H -0.616 -0.075 -1.860
H -0.976 -2.520 -1.971
H 0.339 -2.182 -0.850
H -1.266 -2.584 -0.228

23
transition state, 1.02 eV above the reactant
C 3.520 0.391 -2.419
C 2.585 0.291 -1.478
C 1.713 0.230 -0.579
C 0.748 0.234 0.366
N 0.967 0.236 1.692
C -0.097 0.080 2.490
N -0.605 0.358 -0.123
C -1.534 0.929 0.654
C -1.254 1.602 1.844
C -1.026 -0.534 -1.206
C -1.177 -1.970 -0.734
H 4.569 0.365 -2.159
H 3.250 0.514 -3.458
H 0.062 0.321 3.535
H -0.815 -0.725 2.326
H -2.556 0.676 0.397
H -2.123 1.931 2.402
H -0.390 2.240 1.923
H -1.967 -0.147 -1.595
H -0.282 -0.462 -1.996
H -1.470 -2.613 -1.562
H -0.235 -2.337 -0.330
H -1.939 -2.042 0.043

23
product, 0.29 eV relative to the reactant
C 3.408 -0.279 -2.364
C 2.511 -0.114 -1.383
C 1.677 0.035 -0.466
C 0.748 0.225 0.533
N 0.977 0.346 1.810
C -0.163 0.493 2.676
N -0.606 0.340 -0.003
C -1.538 0.892 0.717
C -1.221 1.420 2.060
C -0.944 -0.277 -1.295
C -1.104 -1.779 -1.154
H 4.464 -0.317 -2.144
H 3.093 -0.371 -3.393
H 0.169 0.902 3.629
H -0.635 -0.475 2.893
H -2.535 0.910 0.295
H -2.134 1.495 2.653
H -0.795 2.423 1.970
H -1.863 0.195 -1.641
H -0.140 -0.035 -1.982
H -1.354 -2.212 -2.121
H -0.173 -2.223 -0.807
H -1.898 -2.024 -0.450

Changing bonds at start, saddle and product (Å; atoms numbered as listed): C6–C9 3.29, 2.02, 1.54